[1,2] hydrogen shift: 10 computed examples (electronic energies, gas phase; closed-shell steps only; machine-learned potential)

(reaction energy, barrier; kcal/mol)
Cc1ccc([CH+]C(C)C)cc1 | Cc1ccc(C[C+](C)C)cc1 | 12.8 ± 0.4 | 18.7 ± 0.5
CC(C)[CH+]c1ccc(C(F)(F)F)cc1 | C[C+](C)Cc1ccc(C(F)(F)F)cc1 | 0.4 ± 1.0 | 11.3 ± 1.0
NC1=C(Cl)OC1 | NC1[CH-][O+]=C1Cl | 43.8 ± 0.4 | 64.4 ± 0.4
CC1=NCN=C1 | CC1=NCN[C]1 | 35.2 ± 0.4 | 79.7 ± 0.4
CC(C)[CH+]c1ccc(Cl)cc1 | C[C+](C)Cc1ccc(Cl)cc1 | 3.8 ± 0.8 | 17.6 ± 0.8
CC(C)[CH+]C1CO1 | CC(C)CC1=[O+]C1 | -11.5 ± 0.3 | 17.1 ± 0.3
CCC(C)CN(C)C#CO | CCC(C)C[N+](C)=C=C[O-] | -9.8 ± 0.7 | 53.4 ± 0.7
CC(C)[CH+]Cl | C[C+](C)CCl | -8.2 ± 0.3 | 2.7 ± 0.3
CCC1(C)C=NNC1=S | CCC1(C)C=[NH+]N=C1[S-] | 22.3 ± 0.6 | 72.7 ± 0.6
CNN(C)C(C)(C)OO | CNN(C)C(C)(C)[OH+][O-] | 42.1 ± 0.6 | 51.9 ± 0.6